Computed activation energies (electronic energies, gas phase; relative to separate molecules; closed-shell steps only; machine-learned potential)

reaction, barrier (kcal/mol)
CCC(=C\O)/C(C)=C\O>>CC/C(CO)=C(\C)C=O,27.4 ± 0.4
CCC(=C\O)/C(C)=C\O>>CC[C@H]1[C@@H](O)[C@]1(C)C=O,51.8 ± 0.4
CCC(=C\O)/C(C)=C\O>>C=C(CO)/C(=C/O)CC,75.6 ± 0.4
CCC(=C\O)/C(C)=C\O>>CC.CC(=C=CO)C=O,80.5 ± 0.5
CCC(=C\O)/C(C)=C\O>>C/C(=C/O)C1(CO)CC1,84.8 ± 2.0
C=C(O/C(C)=C\C)C(C)(C)S>>C=C=CC.CC(=O)C(C)(C)S,63.3 ± 0.8
C=C(O/C(C)=C\C)C(C)(C)S>>C=CC(C)(C)S.C=CC(C)=O,70.8 ± 0.8
CC(CO)CC(C)(C)N>>C=C(C)CC(C)(C)N.O,75.0 ± 0.6
CC(CO)CC(C)(C)N>>C=C(C)CO.C[C-](C)[NH3+],91.0 ± 0.6
CC(CO)CC(C)(C)N>>C.CC(=N)CC(C)CO,92.7 ± 2.1
CC(CO)CC(C)(C)N>>C=O.CCCC(C)(C)N,96.9 ± 0.6
CC(CO)CC(C)(C)N>>CC(C)=N.CC(C)CO,104.2 ± 0.6
CC(Cl)NCC=O>>C/C=N/CC=O.Cl,29.6 ± 0.5
CC(Cl)NCC=O>>C=CO.CC(=N)Cl,67.8 ± 0.5
CC(Cl)NCC=O>>CC(Cl)N/C=C/O,73.0 ± 0.5
CC(Cl)NCC=O>>O[C@H]1CN[C@H](Cl)C1,85.3 ± 0.5
C#C/C=C/[C@H]1C[C@@H]1CF>>C#CC/C=C\C(=C)CF,58.6 ± 2.1
C#C/C=C/[C@H]1C[C@@H]1CF>>C#CC=C=CCCCF,59.9 ± 2.1
C#C/C=C/[C@H]1C[C@@H]1CF>>C#C/C=C/C=C(/C)CF,60.9 ± 2.1
C=C1NCON1.COC1(N)CO1>>C=C1NO[C@H](O[C@](C)(N)OC)N1,62.4 ± 0.8
CC(=O)N/C=C\[C@H]1C[C@@H]1CF>>CC(=O)/N=C/C=C/CCCF,55.6 ± 0.8
CC(=O)N/C=C\[C@H]1C[C@@H]1CF>>CC(=O)/N=C/C=C/C(C)CF,56.4 ± 0.8
CC(=O)N/C=C\[C@H]1C[C@@H]1CF>>CC(=O)/N=C/C=C\C(C)CF,61.9 ± 2.2
CC(=O)N/C=C\[C@H]1C[C@@H]1CF>>C.O=C=N/C=C\[C@H]1C[C@@H]1CF,88.5 ± 0.8
CON(Cl)C(C)=O>>C/C(O)=N/Cl.C=O,46.4 ± 0.5
CON(Cl)C(C)=O>>C=C=O.CONCl,70.6 ± 0.5
CON(Cl)C(C)=O>>C=C(O)N(Cl)OC,72.1 ± 0.5
CON(Cl)C(C)=O>>CON(C)C(=O)Cl,76.9 ± 0.5